Calculated reactions, lowest barriers found (electronic energies, gas phase; reactants and products apart; closed-shell steps only)

Reactant: C=C(Cl)C(C)F.O=C=NC(=O)S
Product: C[C@@H](F)[C@]1(Cl)CC(=O)N=C(S)O1
Reaction energy: -13.9 ± 0.8 kcal/mol
Barrier: 29.4 ± 0.9 kcal/mol

Reactant: C=C(Cl)C(C)F.O=C=NC(=O)S
Product: C[C@@H](F)[C@@](C)(Cl)OC(=S)N=C=O
Reaction energy: -7.0 ± 0.8 kcal/mol
Barrier: 29.8 ± 0.8 kcal/mol

Reactant: C=C(Cl)C(C)F.O=C=NC(=O)S
Product: C[C@@H](F)[C@]1(Cl)COC(S)=NC1=O
Reaction energy: -10.6 ± 0.8 kcal/mol
Barrier: 36.6 ± 0.8 kcal/mol

Reactant: C=C(Cl)C(C)F.O=C=NC(=O)S
Product: C[C@@H](F)[C@@]1(Cl)COC(S)=NC1=O
Reaction energy: -9.7 ± 0.8 kcal/mol
Barrier: 37.9 ± 0.8 kcal/mol

Reactant: C=C(Cl)C(C)F.O=C=NC(=O)S
Product: C/C(F)=C(/Cl)C/C(O)=N/C(=O)S
Reaction energy: -11.8 ± 0.8 kcal/mol
Barrier: 40.6 ± 0.8 kcal/mol

Reactant: C=C(Cl)C(C)F.O=C=NC(=O)S
Product: C[C@@H](F)[C@](C)(Cl)SC(=O)N=C=O
Reaction energy: -21.5 ± 0.8 kcal/mol
Barrier: 43.4 ± 2.2 kcal/mol

Reactant: C=C(Cl)C(C)F.O=C=NC(=O)S
Product: C[C@@H](F)[C@H](Cl)CSC(=O)N=C=O
Reaction energy: -26.1 ± 0.8 kcal/mol
Barrier: 54.6 ± 0.9 kcal/mol

Reactant: C#CC1CP1.CCC#CP
Product: C=C(C(=C=P)CC)C1CP1
Reaction energy: -44.0 ± 0.7 kcal/mol
Barrier: 27.6 ± 0.7 kcal/mol

Reactant: C#CC1CP1.CCC#CP
Product: CCC(=C=P)/C=C/C1CP1
Reaction energy: -45.1 ± 0.7 kcal/mol
Barrier: 28.8 ± 0.7 kcal/mol

Reactant: C#CC1CP1.CCC#CP
Product: C#CC1CC(CC)=C(P)P1
Reaction energy: -53.4 ± 0.7 kcal/mol
Barrier: 57.4 ± 2.1 kcal/mol

Reactant: C=C(Br)C/C=N/CC
Product: C/C=N/[C@@H]1C[C@@]1(C)Br
Reaction energy: 2.6 ± 0.6 kcal/mol
Barrier: 53.1 ± 0.6 kcal/mol

Reactant: C=C(Br)C/C=N/CC
Product: C/C=N/[C@@H]1C[C@]1(C)Br
Reaction energy: 4.7 ± 0.6 kcal/mol
Barrier: 62.1 ± 0.7 kcal/mol

Reactant: C=C(Br)C/C=N/CC
Product: C=C(Br)/C=C/NCC
Reaction energy: -2.2 ± 0.6 kcal/mol
Barrier: 63.5 ± 0.6 kcal/mol

Reactant: C=C(Br)C/C=N/CC
Product: Br.C#CC/C=N/CC
Reaction energy: 32.6 ± 0.6 kcal/mol
Barrier: 65.6 ± 0.6 kcal/mol

Reactant: C=C(Br)C/C=N/CC
Product: Br.C=C=C/C=N/CC
Reaction energy: 27.7 ± 0.6 kcal/mol
Barrier: 66.3 ± 0.6 kcal/mol

Reactant: C=C1C[SiH](O)CCN1
Product: CC1=[NH+]CC[SiH]([O-])C1
Reaction energy: 16.9 ± 0.6 kcal/mol
Barrier: 24.7 ± 0.6 kcal/mol

Reactant: C=C1C[SiH](O)CCN1
Product: CC1=NCC[SiH](O)C1
Reaction energy: -5.8 ± 0.6 kcal/mol
Barrier: 59.5 ± 0.6 kcal/mol

Reactant: C=C1C[SiH](O)CCN1
Product: C=C[SiH](O)CC(C)=N
Reaction energy: 4.3 ± 0.6 kcal/mol
Barrier: 60.7 ± 0.6 kcal/mol

Reactant: C=C1C[SiH](O)CCN1
Product: C=C[SiH](O)CC(=C)N
Reaction energy: 9.8 ± 0.6 kcal/mol
Barrier: 65.9 ± 0.6 kcal/mol

Reactant: C=C1C[SiH](O)CCN1
Product: C=CNC(=C)C[SiH2]O
Reaction energy: 22.8 ± 0.6 kcal/mol
Barrier: 66.6 ± 0.6 kcal/mol

Reactant: C=C1C[SiH](O)CCN1
Product: [CH-]=C1C[SiH](O)CC[NH2+]1
Reaction energy: 67.0 ± 0.6 kcal/mol
Barrier: 73.6 ± 0.6 kcal/mol

Reactant: C=C(CC)OCBr
Product: C=C=CC.OCBr
Reaction energy: 31.8 ± 0.5 kcal/mol
Barrier: 80.0 ± 0.5 kcal/mol

Reactant: C=C(CO)C[SiH2]C
Product: C=C1CO[SiH](C)C1.[H][H]
Reaction energy: -10.8 ± 0.5 kcal/mol
Barrier: 41.8 ± 0.5 kcal/mol

Reactant: C=C(CO)C[SiH2]C
Product: C.C=C1CO[SiH2]C1
Reaction energy: -14.4 ± 0.5 kcal/mol
Barrier: 52.0 ± 0.5 kcal/mol

Reactant: C=C(CO)C[SiH2]C
Product: C=C(C)CO[SiH2]C
Reaction energy: -23.5 ± 0.5 kcal/mol
Barrier: 59.7 ± 0.5 kcal/mol

Reactant: C=C(CO)C[SiH2]C
Product: C[SiH2]CC1(C)CO1
Reaction energy: 7.9 ± 0.5 kcal/mol
Barrier: 65.6 ± 0.5 kcal/mol

Reactant: C=C(CO)C[SiH2]C
Product: C=C(C)C[SiH](C)O
Reaction energy: -46.2 ± 0.5 kcal/mol
Barrier: 80.0 ± 0.5 kcal/mol

Reactant: C=C(CO)C[SiH2]C
Product: C[SiH2]CC1(O)CC1
Reaction energy: 6.5 ± 0.5 kcal/mol
Barrier: 81.7 ± 2.1 kcal/mol

Reactant: C=C(CO)C[SiH2]C
Product: C=CC[SiH2]C.C=O
Reaction energy: 21.0 ± 0.5 kcal/mol
Barrier: 91.7 ± 0.5 kcal/mol